Reactions found by calculation (gas phase, no zero-point energy; products apart; closed-shell steps only; ±2 kJ/mol)

C[S:1][CH2:2][CH:3](C)C#N>>C[C:3](C#N)=[CH2:2].C[SH:1]
broken S1–C2, C3–H4; formed S1–H4
ΔE +89 kJ/mol; barrier 304 kJ/mol

CC(CS[CH3:1])[C:2]#[N:3]>>CC1CS[CH2:1][C:2]1=[NH:3]
broken C1–H4; formed C1–C2, N3–H4
ΔE -7 kJ/mol; barrier 387 kJ/mol

CSC[CH:1](C)C#[N:2]>>CSC[C:1](C)=C=[NH:2]
broken C1–H3; formed N2–H3
ΔE +110 kJ/mol; barrier 391 kJ/mol

CSC[CH:1]([CH3:2])[C:3]#[N:4]>>CSC[CH:1]=[CH2:2].[C-:3]#[NH+:4]
broken C1–C3, C2–H5; formed N4–H5
ΔE +191 kJ/mol; barrier 411 kJ/mol

CSCC([CH3:1])[C:2]#[N:3]>>CSCC1[CH2:1][C:2]1=[NH:3]
broken C1–H4; formed C1–C2, N3–H4
ΔE +160 kJ/mol; barrier 480 kJ/mol